Lowest calculated barriers found (gas phase, electronic energies; reactants and products apart; machine-learned potential)

C=C=C(C)C(S)C(C)=S
* CC#CCS/C(C)=C\S, ΔE = 0.10 ± 0.03 eV; barrier 1.39 ± 0.03 eV
* CC#CC.CC(=S)C=S, ΔE = 0.83 ± 0.03 eV; barrier 1.55 ± 0.03 eV
* C=C=C(C)C=S.CC=S, ΔE = 0.90 ± 0.03 eV; barrier 3.49 ± 0.03 eV

* * *

CC(O)CC=N
* C=CN.CC=O, ΔE = 0.70 ± 0.02 eV; barrier 1.89 ± 0.02 eV
* C=CN.C=CO, ΔE = 1.10 ± 0.02 eV; barrier 2.57 ± 0.02 eV
* C[C@@H]1C[C@@H](N)O1, ΔE = 0.25 ± 0.02 eV; barrier 2.71 ± 0.02 eV
* C=CCC=N.O, ΔE = 0.68 ± 0.02 eV; barrier 3.16 ± 0.02 eV
* CC=N.CC=O, ΔE = 0.57 ± 0.02 eV; barrier 3.88 ± 0.02 eV
* C.N=CCC=O, ΔE = 0.56 ± 0.02 eV; barrier 3.88 ± 0.02 eV
* CC(=O)CC=N.[H][H], ΔE = 0.93 ± 0.02 eV; barrier 3.95 ± 0.02 eV
* C#N.CC(C)O, ΔE = 0.36 ± 0.02 eV; barrier 4.67 ± 0.09 eV

* * *

CN/C(=C/C(=O)S)C1CN1C
* CN/C(=C/C(O)=S)C1CN1C, ΔE = 0.06 ± 0.03 eV; barrier 1.23 ± 0.03 eV
* C/[NH+]=C(\CC(=O)[S-])C1CN1C, ΔE = 0.72 ± 0.03 eV; barrier 1.78 ± 0.03 eV
* C=NC/C=C(/CC(=O)S)NC, ΔE = 0.07 ± 0.03 eV; barrier 2.64 ± 0.03 eV
* C=NC(C)/C(=C\C(=O)S)NC, ΔE = -0.60 ± 0.03 eV; barrier 2.94 ± 0.09 eV

* * *

C/C=C(/Br)C=O
* C=C/C(Br)=C\O, ΔE = 0.31 ± 0.02 eV; barrier 1.43 ± 0.02 eV
* CC1OC=C1Br, ΔE = 1.04 ± 0.02 eV; barrier 2.35 ± 0.02 eV
* Br.CC#CC=O, ΔE = 1.33 ± 0.02 eV; barrier 3.09 ± 0.02 eV
* C/C=C/C(=O)Br, ΔE = -0.59 ± 0.02 eV; barrier 3.73 ± 0.03 eV

* * *

FC1([SiH3])CC1.N=COC=O
* N=COCO[SiH2]C1(F)CC1, ΔE = -1.53 ± 0.03 eV; barrier 1.62 ± 0.03 eV
* N=CO[SiH3].O=CC1(F)CC1, ΔE = -1.04 ± 0.03 eV; barrier 2.28 ± 0.03 eV

* * *

CC(=O)C(=O)P1SC1F
* CC(=O)C(=O)C1SP1F, ΔE = -1.56 ± 0.03 eV; barrier 2.31 ± 0.03 eV
* CC(=O)/C(O)=P/C(F)=S, ΔE = 0.27 ± 0.03 eV; barrier 2.34 ± 0.09 eV
* CC(=O)C(=O)PC(F)=S, ΔE = 0.50 ± 0.03 eV; barrier 2.36 ± 0.09 eV
* CC(=O)C(=O)/P=C(/F)S, ΔE = 0.57 ± 0.03 eV; barrier 2.62 ± 0.03 eV
* C=C(O)C(=O)P1SC1F, ΔE = 0.23 ± 0.03 eV; barrier 3.07 ± 0.03 eV